Loss of hydrogen fluoride: 17 computed examples (electronic energies, gas phase; products apart; closed-shell steps only; ±3 kJ/mol)

barrier, reaction energy in kJ/mol
CCOC(F)NC>>CCO/C=N\C.F  142  +56
CC[C@@H](C)N[C@@](C)(F)CCl>>C=C(CCl)NC(C)CC.F  156  +69
CCC(NC)NC(=O)F>>CCC(N=C=O)NC.F  197  +72
CCC(F)C#CBr>>C/C=C\C#CBr.F  255  +32
CCC(F)C#CBr>>C/C=C/C#CBr.F  257  +34
CC(=O)/C(C)=C(\O)F>>CC(=O)C(C)=C=O.F  257  +68
CCC(F)(C=O)SC>>C/C=C(/C=O)SC.F  259  +32
C[C@@H](O)[C@@H](C)/C=C/SF>>C[C@@H](O)[C@@H](C)C=C=S.F  261  +1
CC[C@@](F)(Br)[C@@H](C)S>>C/C=C(\Br)C(C)S.F  263  +62
C=CN(O)[C@@](C)(N)[C@@H](C)F>>C=CN(O)C(C)(N)C=C.F  267  +74
C/C(S)=C(\C)CF>>C=C(C)C(=C)S.F  273  +42
CC(C)=C(O)[BH2-][OH+]CP(C)F>>C=PC[OH+][BH2-]C(O)=C(C)C.F  273  +180
CSSC(F)C#CCO>>CSSC=C=C=CO.F  285  +48
C=C(F)[C@@](O)(Cl)[C@@H](C)N>>C#C[C@@](O)(Cl)[C@@H](C)N.F  313  +123
CCC(NC)NC(=O)F>>CCC1NCC(=O)N1.F  324  +29
C/C(F)=C1\OCSC1(C)N>>C=C=C1OCSC1(C)N.F  328  +116
CC[C@@H]1SC=C(F)[C@@H]1C>>CCC1SC=C=C1C.F  439  +258